Calculated reactions (electronic energies, gas phase; relative to separate molecules; from a machine-learned potential)

From C=C(N)N.CC1=CCC1

| product | barrier (kcal/mol) | kind |
|---|---|---|
| CC1(CC(=N)N)CCC1 | 32.9 ± 0.6 | addition |
| C[C@H]1CC[C@@H]1CC(=N)N | 33.1 ± 0.6 | addition |
| CC1(CC(N)N)C=CC1 | 40.4 ± 0.7 | addition |
| CC1=CCC1CC(N)N | 42.4 ± 2.1 | addition |

* * *

From C/C=C(\O)SS.S=NC1(Br)CC1

| product | barrier (kcal/mol) | kind |
|---|---|---|
| C=CC(O)(SS)SNC1(Br)CC1 | 11.2 ± 2.2 | addition |

* * *

From N=C(O)C#CON

| product | barrier (kcal/mol) | kind |
|---|---|---|
| NOC#CC(N)=O | 34.6 ± 0.5 | [1,3] hydrogen shift |
| N#CC#CON.O | 66.7 ± 0.5 | loss of water |

* * *

From CCB(N)O.NC(=O)[SiH2]O

| product | barrier (kcal/mol) | kind |
|---|---|---|
| CC.NB(O)O[SiH2]C(N)=O | 44.7 ± 0.7 |  |